Addition: 6 computed examples (gas phase, no zero-point energy; relative to separate molecules; closed-shell steps only; machine-learned potential, ±0.7 kcal/mol)

(barrier, reaction energy; kcal/mol)
- CC(=O)NC=O.O=CO → C/C(=N\C=O)OC(O)O: 23.5, 14.2
- CNC.O=CO → CNCC(O)O: 79.5, -5.0
- C=CN(C)C.O=CC(=O)O → CC(OC(=O)C=O)N(C)C: 6.6, -17.2
- BO.CC(C)c1ccco1 → BOC1C=C(C(C)C)OC1: 49.6, 1.8
- Cl.O=Cc1ccncc1 → O=CC1=CC(Cl)NC=C1: 12.8, 4.6
- BO.COCc1ccco1 → COCC1(BO)C=CCO1: 33.6, -12.4